Easiest computed reactions found for CS(=O)C=C=O, by partner (electronic energies, gas phase; relative to separate molecules; closed-shell steps only; from a machine-learned potential, ±0.03 eV)

| partner | products | barrier (eV) | reaction energy (eV) |
|---|---|---|---|
| 1-methoxybutadiene | COC1C=CCC(=O)C1S(C)=O | 0.63 | -1.81 |
| hydroxylamine | CS(=O)/C=C(/O)ON | 1.23 | -0.61 |
| trimethylphosphine | CP(C)C/C([O-])=C/[S+](C)O | 2.07 | -0.73 |
| N,N-dimethylvinylamine | [CH2-][S+](C=C=O)OCCN(C)C | 2.95 | 0.85 |